Isomers by computed energy, kcal/mol (gas phase, no zero-point energy; best shapes found)

| isomer | energy |
|---|---|
| C=C1CO[C@H](C#N)[C@H]1P | 0.0 |
| C=C(C=O)C(P)C=C=N | 18.9 ± 0.6 |
| N=C1C[C@]2(C=O)[C@@H](P)[C@H]12 | 19.8 ± 0.6 |

| isomer | energy |
|---|---|
| CC1(N)NC(N)=NO1 | 0.0 |
| C/C(N)=N/C(N)N=O | 26.3 ± 0.6 |
| CC(=N)NC(N)N=O | 28.4 ± 0.6 |
| C=C(N)NC(N)N=O | 39.6 ± 0.6 |
| C=C(N)[N-]C(N)[NH+]=O | 60.7 ± 2.1 |
| C=C([NH-])NC(N)[NH+]=O | 64.0 ± 2.1 |
| C=C([NH3+])[N-]C(N)N=O | 76.7 ± 0.6 |

| isomer | energy |
|---|---|
| CC[C@]12C[C@H]1[C@H](Br)C[C@@H]2O | 0.0 |
| CC/C(C=O)=C(/C)C(C)Br | 1.2 ± 0.7 |
| CCC(=C=O)[C@@H](C)[C@@H](C)Br | 4.6 ± 0.7 |
| CC[C@]1(C=O)C[C@H]1[C@@H](C)Br | 6.8 ± 0.7 |
| CC/C(=C/O)C/C=C(/C)Br | 10.4 ± 0.7 |

| isomer | energy |
|---|---|
| C/C=C(C)/C(CC(C)=O)=N/C | 0.0 |
| C=C1C/C(=N\C)[C@H](C)[C@@H](C)O1 | 2.6 ± 0.8 |
| C=CC/C(=N\C)C(C)C(C)=O | 5.1 ± 0.8 |

| isomer | energy |
|---|---|
| C[C@H]1OC(=O)O[C@@H]1N | 0.0 |
| CC(OC=O)C(N)=O | 0.6 ± 0.6 |
| CC(C=O)OC(N)=O | 5.1 ± 0.6 |
| CC(C=N)OC(=O)O | 10.9 ± 0.6 |
| C=CC(N)OC(=O)O | 12.9 ± 0.6 |
| CCOC(=O)OC=N | 16.8 ± 0.6 |

| isomer | energy |
|---|---|
| N=C(F)C=C1COC1 | 0.0 |
| COCC#CC(=N)F | 17.3 ± 0.6 |
| NC(F)=C=C1COC1 | 28.4 ± 0.6 |
| NC1(F)C#CCOC1 | 40.6 ± 0.6 |